Loss of ethylene, calculated reaction energy and barrier (electronic energies, gas phase; products apart; closed-shell steps only)

reaction energy, barrier in kJ/mol
CCOC(S)CCCl | C=C.OC(S)CCCl | 78 ± 2 | 297 ± 2
C=CC(C=O)(CC)CC | C=C.C=C/C(=C\O)CC | 127 ± 2 | 247 ± 2
CCS/C(C)=C(/C)SC | C=C.CSC(C)C(C)=S | 86 ± 3 | 201 ± 3
C=CN(C=C=CC)CC | C=C.CC=C=C/N=C\C | 95 ± 3 | 269 ± 3
C=CC(C)(C)C | C=C.C=C(C)C | 104 ± 1 | 345 ± 8
CCC(P)(C#N)NC=O | C=C.N=C=C(P)NC=O | 206 ± 3 | 284 ± 3
C=C[Si](C)(C)C | C=C.C=[Si](C)C | 225 ± 2 | 377 ± 2
C=CSC | C=C.C=S | 124 ± 1 | 336 ± 8
CCC/C(C)=C/CO | C=C.C=C(C)CCO | 102 ± 1 | 252 ± 1
C=C(CCC)C(O)CC | C=C.C=C(C)C(O)CC | 101 ± 2 | 250 ± 2
CCC(OC)C(=O)NCCO | C=C.CO/C=C(/O)NCCO | 241 ± 3 | 318 ± 3
CCO/C=C(/C=O)CC | C=C.CCC(C=O)C=O | 84 ± 2 | 224 ± 2